Easiest reactions found, calculated (electronic energies, gas phase; reactants and products apart)

Reactions of CN=C=C1C(C)P1C
  C/C=C1\C(=N\C)P1C   barrier 122 ± 9 kJ/mol, energy change 7 ± 2 kJ/mol
  C=PC(C)C#CNC   barrier 193 ± 2 kJ/mol, energy change 64 ± 2 kJ/mol
  C=CP(C)C#CNC   barrier 204 ± 2 kJ/mol, energy change 22 ± 2 kJ/mol
  C=NC#CC(C)PC   barrier 231 ± 2 kJ/mol, energy change 38 ± 2 kJ/mol
  C=PC(C)C=C=NC   barrier 255 ± 2 kJ/mol, energy change 9 ± 2 kJ/mol

---

Reactions of C=CC(=O)OC.[CH2-][S+](C)C
  COC(=O)C1CC1.CSC   barrier 57 ± 3 kJ/mol, energy change -207 ± 3 kJ/mol
  [CH2-]C(C[S+](C)C)C(=O)OC   barrier 130 ± 3 kJ/mol, energy change 75 ± 3 kJ/mol